Lowest calculated barriers found (gas phase, electronic energies; reactants and products apart)

CN=C=C(O)C(N)O
→ CN=C=C(O)C=O.N: barrier 174 ± 2 kJ/mol; reaction energy 8 ± 2 kJ/mol
→ C/N=C(O)/C(O)=C/N: barrier 182 ± 2 kJ/mol; reaction energy -134 ± 2 kJ/mol
→ C/N=C/C(=O)C=O.N: barrier 185 ± 2 kJ/mol; reaction energy -19 ± 2 kJ/mol
→ CNC#CO.NC=O: barrier 187 ± 2 kJ/mol; reaction energy 85 ± 2 kJ/mol
→ CN=C=C(O)C=N.O: barrier 201 ± 2 kJ/mol; reaction energy 41 ± 2 kJ/mol
→ CN=C=CO.NC=O: barrier 241 ± 2 kJ/mol; reaction energy 17 ± 2 kJ/mol
→ C[N+]#C[C@H](O)[C@H](N)[O-]: barrier 255 ± 2 kJ/mol; reaction energy 125 ± 2 kJ/mol

* * *

CON=C=N.O=c1so/c(=N/O)s1
→ CON=C=NC1(NO)OSC(=O)S1: barrier 157 ± 4 kJ/mol; reaction energy -36 ± 4 kJ/mol
→ CO/N=C\NC1(N=O)OSC(=O)S1: barrier 200 ± 4 kJ/mol; reaction energy -58 ± 4 kJ/mol
→ CON=C=NC(=O)S/C(=N\O)OS: barrier 202 ± 4 kJ/mol; reaction energy 23 ± 4 kJ/mol
→ CON(C=N)C1(N=O)OSC(=O)S1: barrier 204 ± 4 kJ/mol; reaction energy -9 ± 4 kJ/mol

* * *

NC1=C(Cl)C(=O)P1
→ NC(=P)C(Cl)=C=O: barrier 83 ± 2 kJ/mol; reaction energy 78 ± 2 kJ/mol
→ N=C(P)C(Cl)=C=O: barrier 251 ± 2 kJ/mol; reaction energy 94 ± 2 kJ/mol
→ N[C@H]1P2C(=O)[C@@]12Cl: barrier 289 ± 9 kJ/mol; reaction energy 88 ± 2 kJ/mol
→ NC1=PC(=O)C1Cl: barrier 290 ± 2 kJ/mol; reaction energy -14 ± 2 kJ/mol
→ NC1=C(Cl)C(O)=P1: barrier 295 ± 2 kJ/mol; reaction energy 121 ± 2 kJ/mol